Partners for C=C=CC1CO1: lowest calculated barriers found (electronic energies, gas phase; reactants and products apart; from a machine-learned potential)

| partner | products | barrier (kcal/mol) | reaction energy (kcal/mol) |
|---|---|---|---|
| phosphaethene | C#C[C@H](PC)[C@H]1CO1 | 16.4 ± 0.6 | -27.3 ± 0.6 |
| dimethylamine | [CH2-]/C(=C/C1CO1)[NH+](C)C | 25.3 ± 0.6 | 10.0 ± 0.7 |
| imidazole | C1=N[C@H]2N[C@@H]1C/C2=C/[C@H]1CO1 | 27.8 ± 0.8 | -15.7 ± 0.8 |
| hydrogen bromide | Br.C#CCC1CO1 | 30.1 ± 0.5 | 1.2 ± 0.5 |
| boron trifluoride | C=C(F)[C@H](B(F)F)[C@H]1CO1 | 33.2 ± 0.7 | 6.7 ± 0.7 |
| formic acid | C/C(=C\C1CO1)OC=O | 33.4 ± 0.4 | -27.0 ± 0.4 |
| methyl vinyl ether | C#C[C@H]([C@H](C)OC)[C@@H]1CO1 | 38.5 ± 0.4 | -21.2 ± 0.4 |
| aniline | N=C1C=CC=C[C@H]1C/C=C\[C@H]1CO1 | 40.1 ± 0.9 | -8.4 ± 0.9 |
| hydrogen fluoride | C/C(F)=C\C1CO1 | 47.2 ± 0.5 | -27.7 ± 0.5 |
| water | C=C=CC(O)CO | 52.1 ± 0.3 | -25.3 ± 0.3 |